Lowest calculated barriers found (gas phase, no zero-point energy; reactants and products apart; closed-shell steps only)

{
  "reactant": "OC1CC(=S)N1",
  "reactions_kj_mol": [
    {
      "product": "N=C(S)CC=O",
      "barrier": 155,
      "reaction_energy": -3,
      "error": 2
    },
    {
      "product": "C=CO.N=C=S",
      "barrier": 173,
      "reaction_energy": 51,
      "error": 2,
      "type": "retro-[2+2] cycloaddition"
    },
    {
      "product": "C=C([S-])/[NH+]=C/O",
      "barrier": 181,
      "reaction_energy": 124,
      "error": 2,
      "type": "ring opening"
    },
    {
      "product": "C=C(S)NC=O",
      "barrier": 191,
      "reaction_energy": -23,
      "error": 2
    },
    {
      "product": "OC1CC(S)=N1",
      "barrier": 205,
      "reaction_energy": 57,
      "error": 2,
      "type": "[1,3] hydrogen shift"
    },
    {
      "product": "O.S=C1CC=N1",
      "barrier": 273,
      "reaction_energy": 128,
      "error": 2,
      "type": "loss of water"
    }
  ]
}

{
  "reactant": "CNC(O)(C=O)CN",
  "reactions_kj_mol": [
    {
      "product": "CN.NCC(=O)C=O",
      "barrier": 161,
      "reaction_energy": 77,
      "error": 2,
      "type": "loss of methylamine"
    },
    {
      "product": "C=N.CN/C(O)=C\\O",
      "barrier": 207,
      "reaction_energy": 153,
      "error": 2
    },
    {
      "product": "C/N=C(\\C=O)CN.O",
      "barrier": 243,
      "reaction_energy": 76,
      "error": 2,
      "type": "loss of water"
    }
  ]
}

{
  "reactant": "CC=C=NC(CN)CN",
  "reactions_kj_mol": [
    {
      "product": "CCC#N.N/C=C/CN",
      "barrier": 167,
      "reaction_energy": -45,
      "error": 3
    },
    {
      "product": "C/C=C/N=C/CN.C=N",
      "barrier": 227,
      "reaction_energy": 53,
      "error": 3
    },
    {
      "product": "C=N.CC=C=NCCN",
      "barrier": 440,
      "reaction_energy": 99,
      "error": 3
    }
  ]
}

{
  "reactant": "CO/N=C1/C(=O)C1Br",
  "reactions_kj_mol": [
    {
      "product": "CON=C=CC(=O)Br",
      "barrier": 115,
      "reaction_energy": -129,
      "error": 3
    },
    {
      "product": "CO.N#CC(Br)=C=O",
      "barrier": 220,
      "reaction_energy": -219,
      "error": 3,
      "type": "loss of methanol"
    }
  ]
}

{
  "reactant": "CBC1=CCN1.FC1NC1=S",
  "reactions_kj_mol": [
    {
      "product": "CBC1=NC[C@H]1S[C@@H]1N[C@@H]1F",
      "barrier": 81,
      "reaction_energy": -111,
      "error": 4,
      "type": "addition"
    },
    {
      "product": "C[BH-]1SC2=NC2[NH+]2CC=C12.F",
      "barrier": 211,
      "reaction_energy": -91,
      "error": 3
    }
  ]
}

{
  "reactant": "C=CN([C@@H](C)O)[C@H](N)O",
  "reactions_kj_mol": [
    {
      "product": "C/C=N/C(C)O.NC=O",
      "barrier": 135,
      "reaction_energy": -20,
      "error": 3
    },
    {
      "product": "C/C=N/C(N)O.CC=O",
      "barrier": 156,
      "reaction_energy": 33,
      "error": 3,
      "type": "loss of acetaldehyde"
    },
    {
      "product": "C=CN(C=N)C(C)O.O",
      "barrier": 190,
      "reaction_energy": 16,
      "error": 3,
      "type": "loss of water"
    },
    {
      "product": "C=CNC(N)O.CC=O",
      "barrier": 199,
      "reaction_energy": 51,
      "error": 3,
      "type": "loss of acetaldehyde"
    },
    {
      "product": "C/C=N/C(C)O.N=CO",
      "barrier": 215,
      "reaction_energy": 25,
      "error": 3
    }
  ]
}

{
  "reactant": "CCC(=C=C=O)C(C)S",
  "reactions_kj_mol": [
    {
      "product": "CC[C@]1(C=C=O)S[C@H]1C",
      "barrier": 97,
      "reaction_energy": -57,
      "error": 3
    },
    {
      "product": "CC=S.CCC#CC=O",
      "barrier": 217,
      "reaction_energy": 116,
      "error": 3
    },
    {
      "product": "C=CS.CCC#CC=O",
      "barrier": 261,
      "reaction_energy": 127,
      "error": 3
    },
    {
      "product": "C[C@H](S)[C@@H]1C(=C=O)[C@H]1C",
      "barrier": 270,
      "reaction_energy": 18,
      "error": 9
    }
  ]
}

{
  "reactant": "C#C[C@H](F)O[C@H](O)NO",
  "reactions_kj_mol": [
    {
      "product": "C#CC(O)F.O=CNO",
      "barrier": 136,
      "reaction_energy": 0,
      "error": 3
    },
    {
      "product": "C#CC(F)OC(=N)O.O",
      "barrier": 290,
      "reaction_energy": -150,
      "error": 3,
      "type": "loss of water"
    }
  ]
}

{
  "reactant": "C/C=N\\B1CCC1",
  "reactions_kj_mol": [
    {
      "product": "C=CN=BCCC",
      "barrier": 243,
      "reaction_energy": -28,
      "error": 2
    }
  ]
}

{
  "reactant": "C[C@]1(C(N)=O)CC[C@H]1Br",
  "reactions_kj_mol": [
    {
      "product": "C[C@]1(C(=N)O)CC[C@H]1Br",
      "barrier": 198,
      "reaction_energy": 54,
      "error": 3,
      "type": "[1,3] hydrogen shift"
    },
    {
      "product": "C/C(C/C=C/Br)=C(\\N)O",
      "barrier": 291,
      "reaction_energy": 100,
      "error": 3
    },
    {
      "product": "C=CC(Br)/C(C)=C(/N)O",
      "barrier": 304,
      "reaction_energy": 85,
      "error": 9
    },
    {
      "product": "C[C@@H]1CC[C@H]1Br.N=C=O",
      "barrier": 365,
      "reaction_energy": 68,
      "error": 3,
      "type": "loss of isocyanic acid"
    }
  ]
}

{
  "reactant": "CC#CCCC1CN(C)C1",
  "reactions_kj_mol": [
    {
      "product": "C=CCCC#CC.C=NC",
      "barrier": 258,
      "reaction_energy": 60,
      "error": 9,
      "type": "retro-[2+2] cycloaddition"
    }
  ]
}

{
  "reactant": "CCCCC#CCO",
  "reactions_kj_mol": [
    {
      "product": "C=C=C=CCCC.O",
      "barrier": 312,
      "reaction_energy": 76,
      "error": 1,
      "type": "loss of water"
    },
    {
      "product": "CCCC/C=C1\\CO1",
      "barrier": 332,
      "reaction_energy": 30,
      "error": 1
    },
    {
      "product": "C#CCCCC.C=O",
      "barrier": 371,
      "reaction_energy": 83,
      "error": 1,
      "type": "loss of formaldehyde"
    }
  ]
}